Calculated reaction energies (gas phase, electronic energies; reactants and products apart; closed-shell steps only; ±2 kJ/mol)

# C=C(C)OC=N.ONCBr
* C=C(C)O.N=CN(O)CBr, energy change -33 kJ/mol
* CC(C)(OC=N)N(O)CBr, energy change -113 kJ/mol  (addition)

# C/N=C(\CC(C)=O)OC
* C=N[C@]1(OC)C[C@]1(C)O, energy change 133 kJ/mol
* C=NC(=C)OC.CC=O, energy change 151 kJ/mol  (loss of acetaldehyde)
* C=N[C@]1(OC)C[C@@H](C)O1, energy change 95 kJ/mol
* C=C(O)C/C(=N\C)OC, energy change 43 kJ/mol  ([1,3] hydrogen shift)
* COC1=NCC(C)(O)C1, energy change -33 kJ/mol

# CO/C(CN)=N/CF
* C=NC(F)(CN)OC, energy change 5 kJ/mol  ([1,3] shift of a group)
* CN(CF)C(=O)CN, energy change -84 kJ/mol  ([1,3] shift of a group)
* C=N/C(=C\N)OC.F, energy change 75 kJ/mol  (loss of hydrogen fluoride)
* C=C(/N=C/F)OC.N, energy change 61 kJ/mol  (loss of ammonia)
* CNC/C(O)=N\CF, energy change -15 kJ/mol
* CO.NC=C=NCF, energy change 164 kJ/mol  (loss of methanol)
* C=N.CO.[C-]#[N+]CF, energy change 232 kJ/mol
* C=O.NC[C]NCF, energy change 226 kJ/mol  (loss of formaldehyde)

# CC1(CN)C=CS1
* C/C(=C/C=S)CN, energy change -16 kJ/mol  (ring opening)
* C/C(=C\C=S)CN, energy change -18 kJ/mol  (ring opening)
* C=N.CC1=CCS1, energy change 92 kJ/mol
* C/C(=C\N)CC=S, energy change -15 kJ/mol